Calculated barriers (electronic energies, gas phase; relative to separate molecules; closed-shell steps only; machine-learned potential)

C=[CH:1]/C(C)=[N:2]/OC → C=[C:1]=C(C)[NH:2]OC ([1,3] hydrogen shift): broken C1–H3; formed N2–H3; Ea = 318 ± 2 kJ/mol

C=C/C(C)=[N:1]/[O:2][CH3:3] → C=C/C(C)=[N:1]/[CH2:3][OH:2] (rearrangement): broken N1–O2, C3–H4; formed N1–C3, O2–H4; Ea = 380 ± 9 kJ/mol

NCC[CH:2]([CH3:1])[O:3]P(O)(O)=[O:4] → NCC[CH:2]=[CH2:1].OP(O)(=[O:3])[OH:4] (fragmentation): broken C1–H5, C2–O3; formed O4–H5; Ea = 208 ± 3 kJ/mol

C[CH:1]([CH2:2]CN)[O:3]P(O)(O)=[O:4] → C/[CH:1]=[CH:2]\CN.OP(O)(=[O:3])[OH:4] (fragmentation): broken C1–O3, C2–H5; formed O4–H5; Ea = 218 ± 3 kJ/mol

CC(O[P:2](O)(O)=[O:3])[CH2:1]CN → CC1O[P:2](O)(O)([OH:3])[CH:1]1CN (rearrangement): broken C1–H4; formed C1–P2, O3–H4; Ea = 298 ± 3 kJ/mol

CC(C[CH2:3]N)O[P:1](O)(O)=[O:2] → CC1C[CH:3](N)[P:1](O)(O)([OH:2])O1 (rearrangement): broken C3–H4; formed P1–C3, O2–H4; Ea = 309 ± 3 kJ/mol

CC(OP(=O)(O)O)[CH2:1][CH2:2][NH2:3] → CC(OP(=O)(O)O)[CH3:1].[CH2:2]=[NH:3] (fragmentation): broken C1–C2, N3–H4; formed C1–H4; Ea = 478 ± 3 kJ/mol

C/C(=[CH:1]/Br)[C:2](C)(C)[CH:3](C)[CH3:4] → CC([CH2:1]Br)=[C:2](C)C.C[CH:3]=[CH2:4] (loss of propene): broken C2–C3, C4–H5; formed C1–H5; Ea = 245 ± 3 kJ/mol

C/C(=C/Br)[C:1](C)(C)[CH:2](C)[CH3:3] → C/C(=C/Br)[CH:1](C)C.C[CH:2]=[CH2:3] (loss of propene): broken C1–C2, C3–H4; formed C1–H4; Ea = 418 ± 3 kJ/mol

C[CH:1](CC#N)[O:2][N:3]=O → C[C:1](CC#N)=[O:2].O=[NH:3] (fragmentation): broken C1–H4, O2–N3; formed N3–H4; Ea = 168 ± 2 kJ/mol

C[CH:1]([CH2:2]C#N)[O:3]N=[O:4] → C/[CH:1]=[CH:2]/C#N.N(=[O:3])[OH:4] (fragmentation): broken C1–O3, C2–H5; formed O4–H5; Ea = 233 ± 2 kJ/mol

N#CC[CH:2]([CH3:1])[O:3]N=[O:4] → N#CC[CH:2]=[CH2:1].N(=[O:3])[OH:4] (fragmentation): broken C1–H5, C2–O3; formed O4–H5; Ea = 250 ± 2 kJ/mol

O=NO[CH:2]([CH3:1])[CH2:3]C#[N:4] → C(=[CH2:3])=[NH:4].O=NO[CH:2]=[CH2:1] (fragmentation): broken C1–H5, C2–C3; formed N4–H5; Ea = 307 ± 2 kJ/mol

CCC1C/C(=[N:1]/C)[O:2][CH2:3][PH:4]1 → CCC(CC([NH:1]C)=[O:2])[P:4]=[CH2:3] (rearrangement): broken O2–C3, P4–H5; formed N1–H5; Ea = 201 ± 3 kJ/mol

CCC1C/C(=N/C)[O:1][CH2:2][PH:3]1 → CCC(C/C(=N/C)[OH:1])[P:3]=[CH2:2] (rearrangement): broken O1–C2, P3–H4; formed O1–H4; Ea = 256 ± 3 kJ/mol

CCC1PCO/C(=[N:2]\C)[CH2:1]1 → CCC1PCOC([NH:2]C)=[CH:1]1 ([1,3] hydrogen shift): broken C1–H3; formed N2–H3; Ea = 277 ± 3 kJ/mol

CCC1C/[C:1](=N/C)[O:2][CH2:3]P1 → CCC(C/[CH:1]=N/C)P[CH:3]=[O:2] (rearrangement): broken C1–O2, C3–H4; formed C1–H4; Ea = 317 ± 3 kJ/mol

CO[C@H:3]1O[C@@H:4]1F.NC(CS)[CH:1]=[O:2] → CO[C@H:3]1O[C@H:4](F)[C@H:1]([C@@H](N)CS)[O:2]1 (two become one): broken C3–C4; formed C1–C4, O2–C3; Ea = 210 ± 4 kJ/mol

Br[SiH2]S[CH2:3][CH2:2][NH2:1] → Br[SiH2]S[CH:3]=[CH2:2].[NH3:1] (loss of ammonia): broken N1–C2, C3–H4; formed N1–H4; Ea = 266 ± 2 kJ/mol

N[CH2:1][CH2:2][S:3][SiH2]Br → Br[SiH2][SH:3].N[CH:1]=[CH2:2] (fragmentation): broken C1–H4, C2–S3; formed S3–H4; Ea = 284 ± 2 kJ/mol

N[CH2:1]CS[SiH2:2]Br → N[C@@H:1]1CS[Si@@H:2]1Br.[H:3][H:4] (loss of hydrogen): broken C1–H3, Si2–H4; formed C1–Si2, H3–H4; Ea = 358 ± 2 kJ/mol

CN(O)[C:3](C)([PH:2][CH3:1])[F:4] → CN(O)[C:3](C)([CH3:1])[PH:2][F:4] (rearrangement): broken C1–P2, C3–F4; formed C1–C3, P2–F4; Ea = 139 ± 2 kJ/mol

CPC(C)(F)[N:1]([CH3:2])[OH:3] → CPC(C)(F)[N:1]=[CH2:2].[OH2:3] (loss of water): broken N1–O3, C2–H4; formed O3–H4; Ea = 250 ± 2 kJ/mol

CC(F)([PH:1]C)[N:2](C)[OH:3] → CC1(F)[P:1](C)[N:2]1C.[OH2:3] (loss of water): broken P1–H4, N2–O3; formed P1–N2, O3–H4; Ea = 267 ± 9 kJ/mol

C[PH:1][C:2](C)(F)[N:3]([CH3:4])[OH:5] → C[P:1]([CH:2](C)F)[OH:5].[NH:3]=[CH2:4] (fragmentation): broken P1–H6, C2–N3, N3–O5, C4–H7; formed P1–O5, C2–H6, N3–H7; Ea = 383 ± 2 kJ/mol